Easiest reactions found, calculated (gas phase, electronic energies; products apart; closed-shell steps only)

product, barrier, reaction energy (kcal/mol)

C=C/C(S)=C/C/C=C/N
C=CC(=S)[C@H]1CC[C@H]1N	27.9 ± 0.7	3.8 ± 0.6
C=CC1=CCCC(N)S1	32.7 ± 0.6	-19.5 ± 0.6
C=CC(=S)CC/C=C/N	54.8 ± 0.6	-1.7 ± 0.6
C=C=C(S)[C@H]1C[C@H]1CN	70.5 ± 0.8	24.2 ± 0.6
c1cc([C@@H]2CC[C@H]([C@H]3CO3)CC2)ccn1
CC(=O)[C@@H]1CC[C@H](c2ccncc2)CC1	62.9 ± 2.3	-29.2 ± 1.1
[CH2-]/[O+]=C\[C@@H]1CC[C@H](c2ccncc2)CC1	67.6 ± 2.3	44.7 ± 1.1  (ring opening)
O=C1COC1(F)OCCl
O=CCl.OC1=C(F)OC1	64.9 ± 0.7	32.0 ± 0.6
O=C(F)C(=O)COCCl	75.0 ± 0.6	-18.9 ± 0.6
OC1=COC1(F)OCCl	84.4 ± 0.6	19.7 ± 0.6
C=C(NN)/C(N)=C\OC
CO/C=C([NH-])\C(C)=[NH+]/N	50.3 ± 0.6	30.7 ± 2.1  ([1,4] hydrogen shift)
CC/C(NN)=C(/N)C=O	52.8 ± 2.1	-27.3 ± 0.6  ([1,5] shift of a group)
C=C(NN)C(=N)COC	62.8 ± 0.7	-5.2 ± 0.6  ([1,3] hydrogen shift)